Calculated relative energies of isomers, kcal/mol (gas phase, electronic energies; best shapes found; ±0.5 kcal/mol)

isomer,energy
CC1([N+](=O)[O-])CO1,0.0
CC12OCN1OO2,43.3
C=C(CO)N1OO1,68.1
CC1(N2OO2)CO1,76.2

---

isomer,energy
CSC(C(=O)O)C(=O)O,0.0
CSC(C(=O)O)=C(O)O,4.3
CSC1C(=O)OC1(O)O,19.3